Computed reactant, transition state and product (electronic energies, gas phase; ±2 kJ/mol)

O=C(O)C(O)(O)CBr → O.O=C(O)C(=O)CBr (loss of water)

Start (Å)
C 0.5 -0.0 0.2
O 1.3 -1.1 -0.1
O 0.9 0.6 1.4
C 0.6 0.9 -1.0
C -1.0 -0.6 0.4
O -1.5 -0.6 1.4
O -1.4 -1.1 -0.8
Br -0.7 2.4 -0.8
H 1.7 -1.3 0.7
H 0.1 0.4 2.0
H 1.6 1.4 -0.9
H 0.4 0.4 -1.9
H -2.3 -1.4 -0.6

Saddle point (Å), 185 kJ/mol above the start
C 0.5 -0.2 0.0
O 1.3 -1.2 0.0
O 0.9 0.4 1.4
C 0.6 0.9 -1.0
C -1.0 -0.6 0.3
O -1.4 -0.6 1.4
O -1.6 -1.0 -0.8
Br -0.6 2.4 -0.8
H 1.6 -0.5 1.2
H 0.2 0.2 2.0
H 1.7 1.3 -1.0
H 0.4 0.4 -2.0
H -2.5 -1.4 -0.6

Product (Å), 34 kJ/mol from the start
C 0.1 -0.6 -1.1
O 0.4 -1.5 -1.8
O 1.4 1.0 2.0
C 0.7 0.7 -1.1
C -1.0 -0.9 -0.0
O -0.9 -0.4 1.1
O -2.0 -1.7 -0.5
Br -0.7 2.0 -1.5
H 1.7 0.9 2.9
H 0.6 0.5 2.0
H 1.1 1.0 -0.2
H 1.4 0.8 -1.9
H -2.6 -1.8 0.3

Bond lengths, start to saddle to product (Å; atoms in order): C1–O3 1.38, 1.57, 3.74; O2–H9 0.96, 1.39, 5.50; O3–H9 2.22, 1.14, 0.96